Dissociation, calculated (gas phase, electronic energies; products in contact; closed-shell steps only)

(reaction energy; kcal/mol)
C=CC(C)(C)C(N)Br → C=CC(C)(C)C=[NH2+].[Br-]: 10.1 ± 0.6
C=C(C)N(C)CNS → C=C(C)[N-]C.C=[NH+]S: 65.1 ± 2.1
C=NN(C#CBr)NNN → C=NN([NH-])C#CBr.N=[NH2+]: 32.1 ± 2.1
C/C=N\N/C=C(\Br)SCN → C/C=N\N/C=C(/[S-])Br.C=[NH2+]: 62.2 ± 0.8
CN1NCC(S)N(O)N1 → CN1NCC(S)N=[NH+]1.[OH-]: 52.5 ± 2.1
CC(C)C(N)(Br)CO → CC(C)C(=[NH2+])CO.[Br-]: 7.3 ± 0.6
CC(C)=CNC(N)(N)Cl → CC(C)=CNC(N)=[NH2+].[Cl-]: -20.2 ± 0.6